Computed reactions, easiest found (electronic energies, gas phase; ±3 kJ/mol)

C=C=C(CO)/N=C(/C)C(C)O

| product | barrier (kJ/mol) | reaction energy (kJ/mol) | kind |
|---|---|---|---|
| C=C1C(CO)=N[C@]1(C)[C@@H](C)O | 142 | -46 | ring closure (ring of 4) |
| C=C[C@]1(CO)N=C(C)[C@H](C)O1 | 171 | -131 |  |
| C=C(C(C)O)N1C(C)=C1CO | 267 | 164 |  |